Loss of acetaldehyde, calculated (electronic energies, gas phase; products apart; closed-shell steps only; ±0.6 kcal/mol)

barrier, reaction energy in kcal/mol
- CC=C=C(CP)OCC → CC=O.CCC#CCP: 50.0, +7.1
- C=CO/N=C/S → CC=O.N#CS: 27.0, -35.1
- C/C=C(/C)N(CC)C(C)O → C/C=C(/C)NCC.CC=O: 40.7, +9.6
- C/C=C(/C=C/C)C(C)OCC → C/C=C(\C=C\C)CC.CC=O: 49.8, +5.4
- C[C@@H](O)[C@@H](C)CPCO → CC=O.CCCPCO: 90.9, +14.8
- C[C@@H](O)[C@H](C)N(C)N → CC=O.CCN(C)N: 84.9, +16.1
- CCOCC(=C=O)CC → C=C(C=O)CC.CC=O: 49.9, +0.2
- C=CO[C@@](Cl)(OC)[C@@H](C)N → CC=O.CO/C(Cl)=C(/C)N: 59.5, +6.3
- C=CC(CC)(CN)OCC → C/C=C(\CC)CN.CC=O: 46.5, +4.5
- C=C(C)CC(N)C(C)=O → C=C(C)/C=C/N.CC=O: 79.7, +21.9